Isomers by computed energy, kcal/mol (gas phase, no zero-point energy; best shapes found; from a machine-learned potential, ±0.6 kcal/mol)

| isomer | energy |
|---|---|
| C[C@H]1N[C@H]2CC[C@@H]1P2 | 0 |
| C[C@H]1N=CCC[C@@H]1P | 5 |
| C[C@@H]1[C@@H]2CCCN1P2 | 15 |

| isomer | energy |
|---|---|
| C[C@H]1C[C@@](O)(Cl)C[C@]1(F)Cl | 0 |
| C[C@H]1C[C@@H](O)[C@@H](Cl)[C@]1(F)Cl | 5 |
| C[C@@H](CC=O)[C@@](F)(Cl)CCl | 12 |
| CC(C)[C@@](F)(Cl)[C@H](Cl)C=O | 14 |

| isomer | energy |
|---|---|
| CC#C/C(F)=N/[SiH]1CO1 | 0 |
| C=C=C=C(F)N[SiH]1CO1 | 16 |
| C=[O+][SiH-]/N=C(\F)C#CC | 37 |

| isomer | energy |
|---|---|
| C=C1C[C@H]2C=C[C@]1(F)C2 | 0 |
| C#CCCC(=C)C(=C)F | 34 |
| C=C1CC=C=CC1(C)F | 41 |

| isomer | energy |
|---|---|
| C[C@H]1CC[C@H](CO)NC1 | 0 |
| CC(CN)CC/C=C/O | 17 |
| CCC(C)C/N=C\CO | 21 |
| CCC(C)CN/C=C/O | 22 |
| C[C-]1CCC(CO)[NH2+]C1 | 72 |

| isomer | energy |
|---|---|
| C=NC(O)(C=C=O)CCC | 0 |
| C=NC(O)(C#CO)CCC | 34 |
| C=[NH+]C(O)(C#C[O-])CCC | 38 |

| isomer | energy |
|---|---|
| C[C@H]1C[C@H](Cl)C=C(F)C1=S | 0 |
| CC1CC(Cl)=CC(F)=C1S | 2 |
| CC1=C(S)C(F)=CC(Cl)C1 | 3 |
| CC1CC=CC(F)=C1SCl | 7 |
| F[C@]12C[C@@H](Cl)C[C@H](C1)C2=S | 11 |

| isomer | energy |
|---|---|
| CCC1=NCCC1CC | 0 |
| C=N/C(CC)=C(\C)CC | 24 |
| CC/C(=N/C)C1(C)CC1 | 29 |

| isomer | energy |
|---|---|
| CC(C)=[O+]C(C)(C)Cl | 0 |
| C/C(Cl)=[O+]/C(C)(C)C | 1 |
| C/C(Cl)=[O+]/CC(C)C | 7 |
| C=C(Cl)[OH+]C(C)(C)C | 26 |

| isomer | energy |
|---|---|
| CCOC(=S)SS | 0 |
| OCCC(=S)SS | 2 |
| SSC1(S)CCO1 | 17 |
| S=C(S)CCOS | 26 |